Loss of methylamine: 4 computed examples (gas phase, electronic energies; products apart; closed-shell steps only; machine-learned potential, ±0.6 kcal/mol)

reaction energy, barrier in kcal/mol
- CNC(O)ON → CN.NOC=O: +3.8, 37.1
- CN[C@@](O)(F)[C@@H](C)F → CC(F)C(=O)F.CN: +12.0, 34.9
- CN[C@@H](O)[C@](O)(P)CF → CN.O=CC(O)(P)CF: +14.1, 36.3
- C[C@@]1(CN)N[C@@]1(C)CCN → CC1=NC1(C)CCN.CN: +25.9, 104.1